Computed reactions, easiest found (gas phase, electronic energies; relative to separate molecules)

reaction, barrier, reaction energy (kcal/mol)
CN1[C]C=CC1.S=C=C1CS1 -> CN1[C][C@@H]2[C@H](C1)C(=S)[C@@]21CS1 | 11.9 ± 0.9 | -37.0 ± 0.8
CN1[C]C=CC1.S=C=C1CS1 -> C[N+]1=C=CC(/C([S-])=C2/CS2)C1 | 16.4 ± 0.8 | +3.8 ± 2.1